Isomers by computed energy, kcal/mol (gas phase, no zero-point energy; best shapes found; ±0.6 kcal/mol)

| isomer | energy |
|---|---|
| CP(F)C(=O)CN | 0.0 |
| CP(F)/C(O)=C\N | 8.2 |
| CP(F)C1(O)CN1 | 19.4 |

| isomer | energy |
|---|---|
| N/C(C=O)=C\N=C(/O)Cl | 0.0 |
| O=C[C@@H]1C=N[C@](O)(Cl)N1 | 3.2 |
| NC(C=O)/C=N\C(=O)Cl | 4.8 |
| N/C(C=O)=C/N=C(\O)Cl | 8.0 |
| N/C=C/N=C(/Cl)OC=O | 9.8 |
| N[C@@H]1[C@H]2OC(Cl)=N[C@@H]1O2 | 24.1 |

| isomer | energy |
|---|---|
| O=C1CCC(=C=CBr)C1 | 0.0 |
| OC1=CCC(=C=CBr)C1 | 9.9 |
| O[C@@]12CC[C@]1(C#CBr)C2 | 46.7 |

| isomer | energy |
|---|---|
| C=C1C(=N)C(C)=C1O | 0.0 |
| C#C/C(O)=C(/C)C=N | 12.1 |
| CC1=C(O)C1(C)C#N | 13.0 |
| C=C1N[C]C(C)=C1O | 13.5 |
| C=C=C(O)C(C)=C=N | 23.3 |
| C=C=C(O)C1(C)C=N1 | 40.5 |